Computed reactant, transition state and product (gas phase, no zero-point energy; from a machine-learned potential, ±0.6 kcal/mol)

C/N=C1/NCC(O)N1C → CNC1=NCC(O)N1C ([1,3] hydrogen shift)

Start (Å)
C -1.38 -1.69 1.58
N -0.86 -1.75 0.23
C -0.34 -0.73 -0.32
N 0.08 -0.76 -1.65
C 0.14 0.61 -2.14
C 0.63 1.30 -0.87
O 2.03 1.22 -0.73
N -0.10 0.57 0.15
C 0.32 0.83 1.52
H -2.05 -0.85 1.73
H -1.95 -2.60 1.76
H -0.59 -1.65 2.33
H -0.41 -1.45 -2.20
H 0.85 0.73 -2.95
H -0.84 1.00 -2.43
H 0.39 2.36 -0.83
H 2.28 0.31 -0.89
H 1.17 0.21 1.81
H 0.63 1.87 1.58
H -0.50 0.66 2.21

Saddle point (Å), 49.1 kcal/mol above the start
C -0.68 -2.28 1.45
N -0.84 -1.69 0.13
C -0.24 -0.59 -0.29
N -0.02 -0.72 -1.60
C 0.10 0.63 -2.14
C 0.54 1.46 -0.90
O 1.91 1.77 -0.87
N 0.15 0.61 0.22
C -0.23 1.17 1.49
H -1.19 -1.70 2.22
H -1.14 -3.26 1.43
H 0.36 -2.39 1.73
H -0.67 -1.82 -1.25
H 0.85 0.70 -2.93
H -0.85 1.01 -2.53
H 0.04 2.42 -0.84
H 2.39 0.94 -0.92
H -0.43 0.36 2.20
H 0.59 1.77 1.88
H -1.12 1.79 1.42

Product (Å), -1.2 kcal/mol from the start
C -0.15 -2.31 1.17
N -0.99 -1.63 0.18
C -0.41 -0.57 -0.50
N -0.27 -0.54 -1.77
C 0.34 0.76 -2.07
C 0.41 1.53 -0.75
O 1.63 2.16 -0.48
N 0.07 0.51 0.23
C -0.64 0.98 1.41
H 0.17 -1.61 1.94
H -0.73 -3.10 1.64
H 0.75 -2.75 0.72
H -1.33 -2.28 -0.51
H 1.35 0.61 -2.46
H -0.23 1.29 -2.83
H -0.32 2.34 -0.70
H 2.31 1.48 -0.47
H -0.93 0.15 2.04
H 0.02 1.64 1.98
H -1.54 1.54 1.14

Changing bonds at start, saddle and product (Å; atoms numbered as listed): N4-H13 1.01, 1.33, 2.40; N2-H13 2.49, 1.40, 1.01


C=CC(OC/C=C/OC)OC(F)(F)F → C=C=COC(F)(F)F.CO/C=C/CO

Start (Å)
C 3.12 -0.99 0.60
C 1.94 -1.42 1.03
C 0.94 -0.52 1.68
O -0.20 -0.36 0.89
C -0.07 0.70 -0.05
C -1.34 0.85 -0.79
C -1.39 0.67 -2.11
O 0.53 -1.15 2.89
C 0.20 -0.32 3.89
F -0.29 -1.03 4.88
F 1.27 0.36 4.34
F -0.70 0.60 3.54
O -2.53 0.84 -2.82
C -2.42 0.47 -4.18
H 3.81 -1.64 0.09
H 3.43 0.04 0.75
H 1.61 -2.44 0.88
H 1.39 0.45 1.90
H 0.75 0.50 -0.74
H 0.17 1.62 0.50
H -2.24 1.11 -0.24
H -0.51 0.39 -2.68
H -3.38 0.67 -4.64
H -1.65 1.06 -4.69
H -2.19 -0.59 -4.28

Saddle point (Å), 80.7 kcal/mol above the start
C 3.23 -1.56 1.13
C 1.94 -1.27 0.92
C 1.25 -0.30 1.73
O -0.18 -0.27 0.85
C -0.25 0.86 -0.08
C -1.48 0.76 -0.90
C -1.41 0.47 -2.20
O 0.84 -0.72 2.98
C 0.38 0.23 3.82
F -0.02 -0.36 4.92
F 1.32 1.12 4.13
F -0.64 0.92 3.30
O -2.52 0.42 -2.97
C -2.29 -0.04 -4.30
H 3.74 -2.29 0.51
H 3.83 -1.12 1.92
H 0.24 -1.06 0.34
H 1.51 0.76 1.70
H 0.65 0.85 -0.69
H -0.26 1.74 0.56
H -2.44 0.92 -0.43
H -0.47 0.29 -2.70
H -3.23 0.05 -4.82
H -1.53 0.57 -4.80
H -1.97 -1.09 -4.30

Product (Å), 31.0 kcal/mol from the start
C 3.73 -2.38 1.80
C 2.65 -1.82 2.26
C 1.55 -1.24 2.67
O -0.01 0.13 0.21
C -0.17 1.29 -0.61
C -1.46 1.26 -1.36
C -1.49 1.18 -2.69
O 1.08 -1.50 3.96
C 0.26 -0.56 4.45
F -0.10 -0.93 5.67
F 0.83 0.64 4.53
F -0.85 -0.41 3.72
O -2.65 1.16 -3.39
C -2.48 0.95 -4.78
H 3.69 -3.36 1.33
H 4.69 -1.90 1.88
H -0.23 -0.64 -0.33
H 0.94 -0.61 2.04
H 0.66 1.38 -1.31
H -0.12 2.13 0.08
H -2.39 1.30 -0.80
H -0.57 1.14 -3.28
H -3.46 0.99 -5.23
H -1.84 1.72 -5.22
H -2.04 -0.04 -4.97

Changing bonds at start, saddle and product (Å; atoms numbered as listed): C2-H17 1.08, 1.81, 4.05; C3-O4 1.40, 1.68, 3.22; O4-H17 2.76, 1.03, 0.96


C[C@@H](O)C[C@@](C)(Cl)[SiH2]Cl → C/C(=C/C(C)O)[SiH2]Cl.Cl (loss of hydrogen chloride)

Start (Å)
C 2.04 -1.27 1.50
C 1.06 -1.00 0.38
O -0.08 -1.86 0.46
C 0.58 0.44 0.36
C -0.36 0.77 -0.79
C -0.91 2.18 -0.61
Cl 0.62 0.76 -2.33
Si -1.75 -0.50 -1.09
Cl -3.09 0.42 -2.37
H 2.35 -2.31 1.49
H 2.92 -0.64 1.40
H 1.58 -1.05 2.47
H 1.52 -1.23 -0.58
H -0.40 -1.85 1.36
H 0.04 0.63 1.30
H 1.43 1.13 0.33
H -1.48 2.50 -1.48
H -0.09 2.88 -0.45
H -1.56 2.21 0.27
H -2.52 -0.74 0.14
H -1.32 -1.70 -1.80

Saddle point (Å), 53.6 kcal/mol above the start
C 2.00 -1.25 1.57
C 0.95 -1.06 0.50
O -0.21 -1.86 0.74
C 0.56 0.41 0.35
C -0.60 0.75 -0.36
C -1.12 2.14 -0.26
Cl 0.89 0.99 -2.55
Si -1.59 -0.52 -1.37
Cl -2.63 0.46 -2.82
H 2.27 -2.30 1.65
H 2.89 -0.67 1.33
H 1.63 -0.91 2.54
H 1.32 -1.41 -0.46
H -0.51 -1.70 1.64
H 0.90 1.11 1.11
H 1.05 0.78 -0.71
H -1.50 2.49 -1.21
H -0.38 2.82 0.14
H -1.97 2.09 0.44
H -2.62 -1.00 -0.43
H -0.77 -1.60 -1.93

Product (Å), 14.0 kcal/mol from the start
C 1.72 -1.23 1.84
C 1.03 -1.01 0.51
O -0.08 -1.90 0.35
C 0.55 0.40 0.35
C -0.63 0.73 -0.21
C -1.03 2.18 -0.34
Cl 1.92 0.94 -2.89
Si -1.76 -0.60 -0.92
Cl -3.21 0.46 -1.97
H 2.04 -2.27 1.93
H 2.59 -0.59 1.93
H 1.04 -0.99 2.67
H 1.71 -1.26 -0.30
H -0.52 -1.98 1.20
H 1.22 1.18 0.70
H 1.11 0.85 -1.89
H -1.11 2.47 -1.39
H -0.30 2.82 0.15
H -2.01 2.35 0.10
H -2.56 -1.34 0.07
H -1.14 -1.44 -1.95

Bond lengths, start to saddle to product (Å; atoms in order): C4-H16 1.09, 1.23, 2.35; C5-Cl7 1.82, 2.66, 3.70; Cl7-H16 2.80, 1.86, 1.28